Computed reactions, easiest found (gas phase, electronic energies; relative to separate molecules; ±0.8 kcal/mol)

Start: CC(=O)C1=CCC1.c1c[nH]cn1
- CC(=O)[C@]12CC[C@H]1[C@H]1N=C[C@@H]2N1: Ea = 17.4 kcal/mol   ΔE -6.4 kcal/mol
- C/C(O)=C1\CCC1C1N=CC=N1: Ea = 25.6 kcal/mol   ΔE -5.8 kcal/mol
- CC1=C2CC[C@H]2[C@@H]2NC=N[C@@H]2O1: Ea = 33.0 kcal/mol   ΔE -2.9 kcal/mol